Easiest reactions found, calculated (gas phase, no zero-point energy; reactants and products apart; ±4 kJ/mol)

CC(C)OC=S.CN1NC1(C)S
* CC(C)O.CN1N(C=S)C1(C)S, activation energy 168 kJ/mol   reaction energy 22 kJ/mol
* CC(C)O.CN1NC1(C)SC=S, activation energy 234 kJ/mol   reaction energy 14 kJ/mol